Easiest calculated reactions found for c1coc(-c2cccs2)c1, by partner (gas phase, electronic energies; relative to separate molecules; from a machine-learned potential)

| partner | products | barrier (kcal/mol) | reaction energy (kcal/mol) |
|---|---|---|---|
| vinyl alcohol | O[C@@H]1C[C@]2(c3cccs3)C=C[C@H]1O2 | 27.9 ± 0.9 | -7.6 ± 0.9 |
| nitrone | CN([O-])CC1C=C/C(=C2\C=CC=[S+]2)O1 | 18.6 ± 2.2 | 12.8 ± 2.2 |
| formonitrile oxide | [O-]/N=C\C1C=CC(c2ccco2)=[S+]1 | 18.2 ± 0.9 | 10.4 ± 2.2 |
| formaldehyde oxide | C1=C(c2cccs2)O[C@@H]2COO[C@H]12 | 0.3 ± 0.9 | -52.4 ± 0.9 |
| phosphine | PC1(c2cccs2)C=CCO1 | 40.3 ± 0.8 | 0.6 ± 0.8 |
| dimethylborane | CB(C)C1(c2cccs2)C=CCO1 | 31.9 ± 0.9 | -8.2 ± 0.9 |
| pyridine | C1=C[C@@H]2[C@H]3C=C[C@H](C=N3)[C@]2(c2cccs2)O1 | 39.6 ± 1.1 | 12.2 ± 1.1 |
| methanethiol | CSC1C=CS/C1=C1/CC=CO1 | 40.3 ± 0.8 | 10.9 ± 0.8 |
| formic acid | O=COC1CC=C(c2cccs2)O1 | 37.5 ± 0.9 | -2.6 ± 0.9 |